Lowest calculated barriers found (gas phase, no zero-point energy; products apart; closed-shell steps only; machine-learned potential)

product, reaction energy, barrier (kcal/mol)

O=C=C/C=C\[N+](=O)[O-]
O=C1C=CC1[N+](=O)[O-]	9.1 ± 0.6	35.7 ± 0.6  (ring closure (ring of 4))


O=C=C/C=C/CO
C=C/C=C\C(=O)O	-26.6 ± 0.3	64.4 ± 0.3  ([1,5] shift of a group)
C=CC(O)C=C=O	3.5 ± 0.3	64.9 ± 0.4  ([1,3] shift of a group)
C=CC=C=O.C=O	20.0 ± 0.3	73.2 ± 2.0  (loss of formaldehyde)
O/C=C/C1C=C1O	39.9 ± 0.3	75.3 ± 0.3
O=C1[C@H]2[C@@H](CO)[C@@H]12	24.1 ± 0.3	75.5 ± 0.3
O=C=CCC1CO1	14.1 ± 0.3	75.9 ± 0.3
C=C=CC=C=O.O	25.4 ± 0.3	81.3 ± 0.3  (loss of water)


CC(=O)N/C=C\C=C=O
CC(=O)Oc1ccc[nH]1	-19.0 ± 0.6	41.1 ± 0.7
CC(=O)/N=C/C=C\C=O	9.3 ± 0.6	42.1 ± 0.6  ([1,5] hydrogen shift)
CC(=O)n1cccc1O	-20.7 ± 0.6	55.4 ± 0.6